Isomers, calculated energies in kcal/mol (gas phase, no zero-point energy; best shapes found)

| isomer | energy |
|---|---|
| C/N=C(\F)COC | 0.0 |
| C/N=C/COCF | 1.4 ± 0.5 |
| CN/C=C/OCF | 7.3 ± 0.5 |

---

| isomer | energy |
|---|---|
| C/C=C(\C#N)C(=S)Cl | 0.0 |
| N#CC/C=C/C(=S)Cl | 0.8 ± 0.6 |
| N=C1CC=C1C(=S)Cl | 21.8 ± 0.6 |
| C=CC(=C=N)C(=S)Cl | 24.0 ± 0.6 |
| N=C1C=C/C1=C(/S)Cl | 28.2 ± 0.6 |
| NC1=CC=C1C(=S)Cl | 34.6 ± 0.6 |
| ClC1=C2[C@H]3C[C@]23NS1 | 85.8 ± 0.6 |

---

| isomer | energy |
|---|---|
| O=C(F)C#CCCl | 0.0 |
| C=C(F)C(Cl)=C=O | 3.2 ± 0.5 |
| O=C=C=C(F)CCl | 8.5 ± 0.5 |
| O=C=C1CC1(F)Cl | 18.6 ± 0.5 |
| OC#C/C(F)=C/Cl | 29.7 ± 0.5 |

---

| isomer | energy |
|---|---|
| C[C@H]1OC(=O)N(C)[C@H]1C | 0.0 |
| CCN(C)C(=O)CC=O | 19.1 ± 0.6 |
| C=COC(=O)N(C)CC | 22.1 ± 0.6 |

---

| isomer | energy |
|---|---|
| CCC[C@H]1C=NC[C@H]1C | 0.0 |
| C=N/C=C(\CC)CCC | 16.6 ± 0.6 |
| C/C=C(\C=N/C)CCC | 18.5 ± 0.6 |
| CC[C@]1(/C=N/C)C[C@@H]1C | 21.1 ± 0.6 |

---

| isomer | energy |
|---|---|
| C[C@H]1N(C)[C@@]1(N)C(=O)O | 0.0 |
| CC(C(N)=C=O)N(C)O | 50.3 ± 0.6 |
| CC(/C(N)=C/[O-])[N+](C)=O | 53.2 ± 2.1 |

---

| isomer | energy |
|---|---|
| C=N/C(C)=C(/N)C(N)Cl | 0.0 |
| CC(=N/CCl)/C(N)=C\N | 3.2 ± 0.6 |
| C=NC(C)(Cl)/C(N)=C\N | 6.0 ± 0.6 |
| CC(=N/CCl)/C([NH3+])=[C-]\N | 54.6 ± 0.6 |

---

| isomer | energy |
|---|---|
| O=C=N/C(=C/F)CBr | 0.0 |
| O=C1N/C(=C\Br)C1F | 12.1 ± 0.6 |
| O=C1N=C(CBr)C1F | 19.6 ± 0.6 |
| OC1=N/C(=C/Br)C1F | 29.1 ± 0.6 |

---

| isomer | energy |
|---|---|
| O=C=CCC=C=CF | 0.0 |
| O=C1CCC1C#CF | 11.1 ± 0.6 |
| O=C[C@H]1C[C@@H]1C#CF | 16.2 ± 0.6 |
| OC1=CCC1C#CF | 25.3 ± 0.6 |
| FC1=C=C2CCC2O1 | 32.6 ± 0.6 |

---

| isomer | energy |
|---|---|
| C[C@H]1C[C@@]1(C=O)C(=O)Br | 0.0 |
| C[C@H]1C[C@H]2OC(=O)[C@@]12Br | 5.7 ± 0.6 |
| CC(CC=O)C(Br)=C=O | 13.7 ± 0.6 |
| C=CCC1OC(O)=C1Br | 36.4 ± 0.6 |